Loss of hydrogen fluoride, calculated barrier (gas phase, no zero-point energy; closed-shell steps only)

barrier in kcal/mol
C[C@]12COC(=N[C@]1(O)F)C2>>CC12COC(=NC1=O)C2.F  27 ± 1
CC(SC(=O)F)C(C)(N)N>>C[C@H]1SC(=O)N[C@@]1(C)N.F  30 ± 1
C[C@H]1CN[C@@H](F)C1>>CC1CC=NC1.F  38 ± 1
C[C@H]1CN[C@@H](F)C1>>CC1C=CNC1.F  41 ± 1
C#CSCC(N)(F)CCC>>C#CS/C=C(/N)CCC.F  42 ± 1
C=C(O)C(C)C1(F)OCO1>>C=C(O)C(C)=C1OCO1.F  54 ± 1
OCC(F)(CP)CCl>>F.OC/C(=C\Cl)CP  56 ± 1
OCC(F)(CP)CCl>>F.OC/C(=C/P)CCl  58 ± 1
CC(C)NSC(C)(F)F>>C=C(F)SNC(C)C.F  59 ± 1
CS[C@H]([SiH3])C[C@H](C)F>>C/C=C/C([SiH3])SC.F  60 ± 1
CC(=N)C#CC(C)F>>C=CC#CC(C)=N.F  62 ± 1
NCC1=C[C@H](N)[C@@H](CCF)O1>>C=C[C@H]1OC(CN)=C[C@@H]1N.F  64 ± 1
C[C@H]1C[C@@](N)(O)[C@H](Cl)C[C@H]1F>>C[C@@H]1C=C[C@@H](Cl)[C@](N)(O)C1.F  65 ± 1
COP(C)C(=O)F>>CP1OCC1=O.F  70 ± 1
C=C(SF)C1CC1>>C=C1S[C@H]2C[C@@H]12.F  74 ± 2